Lowest calculated barriers found (gas phase, electronic energies; reactants and products apart; closed-shell steps only; from a machine-learned potential)

From CC#CC(CN)(CO)CSC
  C=N.CC=C=C(CO)CSC   barrier 52 ± 1 kcal/mol, reaction energy 22 ± 1 kcal/mol
  C/C=C1/NCC1(CO)CSC   barrier 79 ± 1 kcal/mol, reaction energy -7 ± 1 kcal/mol
  CC1NCC2(CO)C[S+](C)[C-]12   barrier 81 ± 2 kcal/mol, reaction energy 35 ± 1 kcal/mol
  C=N.CC#CC(CO)CSC   barrier 100 ± 1 kcal/mol, reaction energy 23 ± 1 kcal/mol


From C#CC(=C)SN.C=NC(N)(F)Cl
  NSC1=C=CCN(C(N)(F)Cl)C1   barrier 27 ± 1 kcal/mol, reaction energy -15 ± 1 kcal/mol
  C#CC(=S)CN(CN)C(N)(F)Cl   barrier 31 ± 1 kcal/mol, reaction energy -25 ± 1 kcal/mol
  C=C=C(CNC(F)(Cl)N=C)SN   barrier 43 ± 1 kcal/mol, reaction energy -18 ± 1 kcal/mol


From NCC1=C(Cl)OC(O[SiH3])C1
  NC[C@]12C[C@H](O[SiH2]1)O[C@H]2Cl   barrier 56 ± 1 kcal/mol, reaction energy -18 ± 1 kcal/mol
  NCC(/C=C/O[SiH3])C(=O)Cl   barrier 59 ± 1 kcal/mol, reaction energy -1 ± 1 kcal/mol
  NCC(/C=C\O[SiH3])C(=O)Cl   barrier 61 ± 1 kcal/mol, reaction energy -3 ± 1 kcal/mol
  NC/C(=C/CO[SiH3])C(=O)Cl   barrier 62 ± 1 kcal/mol, reaction energy 1 ± 1 kcal/mol
  NC[C@H]1C[C@@H]2O[SiH2][C@@]1(Cl)O2   barrier 63 ± 1 kcal/mol, reaction energy -12 ± 1 kcal/mol
  C=N.[SiH3]OC1CC=C(Cl)O1   barrier 88 ± 1 kcal/mol, reaction energy 25 ± 1 kcal/mol


From NB/N=C(\CN)CO
  NBN/C(=C/O)CN   barrier 68 ± 1 kcal/mol, reaction energy -8 ± 1 kcal/mol
  C=O.NB/N=C\CN   barrier 104 ± 1 kcal/mol, reaction energy 25 ± 1 kcal/mol


From C/N=N/C(=N)O.CC#CC1CS1
  CC1=C(C2CS2)NC(O)=NN1C   barrier 30 ± 1 kcal/mol, reaction energy -49 ± 1 kcal/mol


From CCSN(CC)CC(=N)Br
  Br.CCSN(C=C=N)CC   barrier 47 ± 1 kcal/mol, reaction energy 33 ± 1 kcal/mol
  C=C.CCN(S)CC(=N)Br   barrier 59 ± 1 kcal/mol, reaction energy 28 ± 1 kcal/mol
  CCSN(CC)C(=N)CBr   barrier 63 ± 1 kcal/mol, reaction energy -9 ± 1 kcal/mol
  C=C.CCSNCC(=N)Br   barrier 78 ± 1 kcal/mol, reaction energy 19 ± 1 kcal/mol
  CCSN(/C=C(/N)Br)CC   barrier 86 ± 1 kcal/mol, reaction energy 7 ± 1 kcal/mol
  CCSN(C)CC.N#CBr   barrier 100 ± 1 kcal/mol, reaction energy 22 ± 1 kcal/mol